Computed reactant, transition state and product (electronic energies, gas phase; ±0.03 eV)

N[C@]12C=C(C[C@H]1Br)OCO2 → C=O.NC1=CC(=O)CC1Br (retro-[4+2] cycloaddition)

Reactant (Å):
N -2.0 0.6 0.7
C -0.7 0.0 0.2
C 0.4 0.1 1.3
C 1.5 -0.2 0.4
C 1.5 1.0 -0.5
C -0.0 1.1 -0.7
Br -0.6 0.9 -2.6
O 1.4 -1.4 -0.3
C 0.2 -2.1 0.0
O -0.9 -1.3 -0.3
H -2.5 -0.1 1.3
H -2.6 0.7 -0.2
H 0.4 1.0 1.8
H 1.9 1.9 -0.1
H 2.1 0.7 -1.4
H -0.4 2.1 -0.4
H 0.2 -2.3 1.1
H 0.2 -3.0 -0.6

Transition state (Å), 0.84 eV above it:
N -2.0 0.6 0.7
C -0.7 0.2 0.3
C 0.3 -0.0 1.3
C 1.4 -0.2 0.3
C 1.5 1.0 -0.6
C -0.1 1.1 -0.8
Br -0.7 1.0 -2.6
O 1.7 -1.3 -0.1
C -0.0 -2.2 0.0
O -0.7 -1.3 -0.5
H -2.4 -0.0 1.4
H -2.6 0.7 -0.1
H 0.4 0.9 1.9
H 1.9 1.9 -0.1
H 2.0 0.7 -1.5
H -0.3 2.1 -0.4
H 0.1 -2.2 1.1
H 0.2 -3.0 -0.6

Product (Å), at -3.23 eV:
N -1.7 0.6 0.1
C -0.4 0.7 0.1
C 0.5 -0.0 0.8
C 1.9 0.4 0.5
C 1.8 1.5 -0.6
C 0.3 1.7 -0.8
Br -0.3 1.5 -2.6
O 2.9 -0.0 1.0
C -1.3 -3.2 0.5
O -2.1 -2.3 0.8
H -2.1 -0.2 0.5
H -2.2 1.0 -0.7
H 0.3 -0.8 1.5
H 2.3 2.4 -0.2
H 2.3 1.1 -1.5
H -0.0 2.7 -0.5
H -0.3 -2.9 0.4
H -1.6 -4.2 0.3

Bond lengths, start to saddle to product (Å; atoms in order): C2–O10 1.42, 1.66, 3.53; O8–C9 1.41, 1.89, 5.28


CCO/C(O)=N/C(C)Cl → C/C=N/C(=O)OCC.Cl (loss of hydrogen chloride)

Reactant (Å):
C -0.6 2.5 2.2
C -0.1 1.5 1.2
O -1.2 0.5 1.0
C -0.9 -0.4 0.1
O -2.0 -1.2 0.0
N 0.2 -0.5 -0.5
C 0.3 -1.5 -1.5
C 1.7 -1.4 -2.1
Cl 0.0 -3.2 -1.0
H -0.8 2.0 3.2
H -1.6 2.9 1.9
H 0.1 3.2 2.4
H 0.1 2.0 0.3
H 0.8 1.0 1.5
H -1.7 -2.1 -0.4
H -0.4 -1.3 -2.3
H 1.8 -2.1 -2.9
H 2.5 -1.7 -1.3
H 1.9 -0.4 -2.4

Transition state (Å), 0.43 eV above it:
C -0.8 2.5 2.2
C -0.2 1.5 1.2
O -1.2 0.5 1.0
C -0.9 -0.5 0.2
O -1.8 -1.4 0.1
N 0.3 -0.6 -0.3
C 0.5 -1.1 -1.5
C 1.8 -1.4 -2.0
Cl -0.5 -3.5 -1.3
H -1.0 2.0 3.1
H -1.7 2.9 1.8
H -0.1 3.3 2.3
H -0.0 2.0 0.2
H 0.7 1.1 1.5
H -1.4 -2.3 -0.4
H -0.3 -1.1 -2.2
H 1.8 -2.3 -2.7
H 2.5 -1.7 -1.2
H 2.2 -0.6 -2.5

Product (Å), at 0.05 eV:
C -0.7 2.5 2.2
C -0.2 1.5 1.3
O -1.2 0.5 1.1
C -0.9 -0.6 0.3
O -1.8 -1.4 0.1
N 0.4 -0.7 -0.2
C 0.5 -0.9 -1.4
C 1.9 -1.1 -2.1
Cl -0.9 -3.9 -1.5
H -1.0 2.0 3.2
H -1.6 2.9 1.8
H -0.0 3.3 2.4
H 0.1 1.9 0.3
H 0.7 1.0 1.7
H -1.3 -2.9 -0.8
H -0.3 -0.9 -2.1
H 1.9 -2.1 -2.5
H 2.6 -1.0 -1.3
H 2.0 -0.4 -2.9

Changing bonds at start, saddle and product (Å; atoms numbered as listed): O5–H15 0.97, 1.08, 1.80; C7–Cl9 1.86, 2.58, 3.34; Cl9–H15 2.18, 1.73, 1.30


C=C(CBr)C(=C)NN → NNC1=C(CBr)CC1 (ring closure (ring of 4))

Reactant (Å):
C 0.2 1.5 1.4
C -0.2 0.7 0.4
C -1.7 0.5 0.2
Br -2.8 2.1 0.2
C 0.7 0.0 -0.5
C 1.8 0.6 -0.9
N 0.3 -1.2 -1.0
N -0.1 -2.1 0.1
H -0.5 2.0 2.1
H 1.3 1.6 1.6
H -1.9 0.0 -0.8
H -2.1 -0.2 0.9
H 2.0 1.7 -0.7
H 2.5 0.1 -1.6
H 1.0 -1.6 -1.6
H 0.7 -2.6 0.5
H -0.7 -2.8 -0.4

Transition state (Å), 1.70 eV above it:
C 0.5 1.5 1.1
C -0.3 0.6 0.4
C -1.8 0.3 0.5
Br -2.7 2.1 0.6
C 0.5 0.0 -0.5
C 1.6 0.9 -0.6
N 0.4 -1.2 -1.2
N -0.2 -2.3 -0.4
H 0.1 2.4 1.4
H 1.3 1.1 1.7
H -2.2 -0.2 -0.3
H -2.1 -0.1 1.5
H 1.5 1.9 -1.0
H 2.7 0.5 -0.7
H 1.3 -1.4 -1.7
H 0.5 -2.8 0.1
H -0.6 -2.9 -1.1

Product (Å), at 0.09 eV:
C 0.8 1.4 1.0
C -0.2 0.4 0.6
C -1.5 0.0 1.2
Br -2.8 1.5 0.9
C 0.5 -0.0 -0.5
C 1.6 0.9 -0.3
N 0.3 -0.9 -1.5
N -0.7 -1.9 -1.3
H 0.5 2.4 0.9
H 1.3 1.3 1.9
H -2.0 -0.8 0.7
H -1.5 -0.1 2.3
H 1.8 1.7 -1.0
H 2.6 0.5 -0.0
H 1.2 -1.3 -1.9
H -0.3 -2.7 -0.9
H -1.1 -2.1 -2.2

Changing bonds at start, saddle and product (Å; atoms numbered as listed): C1–C6 3.00, 2.15, 1.56